Isomers by computed energy, kJ/mol (electronic energies, gas phase; best shapes found; ±3 kJ/mol)

C=C1CN=C(C)SC1=O < O=C=C1CCC(=S)NC1 < C=C1NCC(=C)C(=O)S1 < C=C1SC(=O)C2(C)CN12 < C=C=NCC(=C)C(O)=S < C=C=C(O)SC(=C)N=C
0, 17, 48, 63, 137, 254

---

C=C(C=C(C)C)C(=O)CC < C=C(C)/C=C(/C)C(=O)CC < CCC(=O)C(C)=C=C(C)C < C/C=C(\O)C(C)=C=C(C)C < CCC(=O)C(C)C1=C(C)C1 < CC/C(O)=C(\C)C1=C(C)C1
0, 8, 29, 72, 128, 143

---

C=CCCCN(Cl)C=O < OC1C=CCCCN1Cl < O/C=C/CCC/C=N/Cl < O=C/C=C\CCCNCl < ClN1CCCC[C@@H]2O[C@@H]21
0, 5, 24, 33, 52

---

CCC1NCCC(C)=C1C#N < C=C(C)C(C#N)/C(CC)=N\C < C=NC(CC)C(=C=N)C(=C)C
0, 90, 187